Loss of hydrogen: 4 computed examples (gas phase, electronic energies; products apart; closed-shell steps only; ±1.9 kJ/mol)

reaction energy in kJ/mol
PCC/C=C\S → PC/C=C\C=S.[H][H]: 127
CCC1=C(O)[SiH2]C=NNC1 → CCC1=C([O-])[SiH]=CN=[NH+]C1.[H][H]: 246
ClC1=C(Cl)CCC1 → ClC1=CCC=C1Cl.[H][H]: 142
C=C(C)NCF → C=C(C)/N=C/F.[H][H]: 131